Calculated reaction energies (gas phase, no zero-point energy; products apart; machine-learned potential, ±3 kJ/mol)

**CC#C[C@@H](O)[C@@H](O)CF**
1. CC=C=CO.O=CCF; ΔE +88 kJ/mol
2. C=C(O)C(O)C#CC.F; ΔE +41 kJ/mol  (loss of hydrogen fluoride)
3. CC#C/C(O)=C/CF.O; ΔE +35 kJ/mol  (loss of water)
4. C=C=C=CC(O)CF.O; ΔE +98 kJ/mol  (loss of water)
5. C/C=C1/O[C@@H](CF)[C@@H]1O; ΔE -15 kJ/mol
6. C#CC.O=CC(O)CF; ΔE +69 kJ/mol